Loss of acetaldehyde, calculated barrier and reaction energy (electronic energies, gas phase; products apart; closed-shell steps only; from a machine-learned potential)

barrier, reaction energy in kJ/mol
CC(=C=CO)C(C)O>>CC#CCO.CC=O  194 ± 1  67 ± 1
CCOOC(=O)OCl>>CC=O.O=C(O)OCl  133 ± 2  -237 ± 2
CCOCC(=N)CCl>>C=C(N)CCl.CC=O  229 ± 2  16 ± 2
C=COC(C)=C=CCC(C)=O>>C=C=C=CCC(C)=O.CC=O  235 ± 2  63 ± 2
C#C[C@H](C#N)[C@@H](C)O>>C#CC=C=N.CC=O  202 ± 2  153 ± 2
CCOC=C=C(C)CO>>C#CC(C)CO.CC=O  219 ± 2  31 ± 2
CC(=O)C(N)(C#N)COC(F)(F)F>>CC=O.N#CC(=N)COC(F)(F)F  447 ± 4  107 ± 4
C[C@H](O)O[C@H]1BC1>>CC=O.OC1BC1  193 ± 2  60 ± 2
C=COC(O)=C=C(C)C>>CC(C)=C=C=O.CC=O  145 ± 2  -15 ± 2
C=CON(C)CC(N)OC>>C/N=C/C(N)OC.CC=O  132 ± 3  -120 ± 3
C=CON(C)CC(N)OC>>C/N=C\C(N)OC.CC=O  153 ± 3  -101 ± 3
C/N=C(\Br)CC(CCl)C(C)=O>>C/N=C(Br)/C=C/CCl.CC=O  357 ± 3  126 ± 3